Easiest reactions found, calculated (gas phase, electronic energies; products apart; machine-learned potential, ±0.6 kcal/mol)

product, reaction energy, barrier (kcal/mol)

Reactions of C=C(C/N=C\C)SC
C=CN1CC1(C)SC	12.0	42.9
CS[C@@]12C[C@H](C)N1C2	14.2	53.4
C=C([CH-]/[NH+]=C\C)SC	17.6	71.5
C#CSC.C=NCC	39.4	72.5